[1,3] hydrogen shift, calculated reaction energy (electronic energies, gas phase; closed-shell steps only)

reaction energy in kJ/mol
CCC=C=C(O)SC>>CC/C=C/C(=O)SC  -153 ± 2
C=CC(OC/C=C\C(N)=O)S(C)=O>>C=CC(OC/C=C\C(=N)O)S(C)=O  53 ± 4
N/C=C1\CN=C(N)SC1C=S>>N=C1NC/C(=C\N)C(C=S)S1  10 ± 3
CN(P)/N=C\Cl>>CN([PH-])/[NH+]=C\Cl  167 ± 9
CCO/C=C(\N)NN>>CCOC/C(N)=N/N  -71 ± 2
CCCC(F)(C=S)C(N)=O>>CCCC(F)(C=S)C(=N)O  59 ± 3
C=CC(OC/C=C\S(C)=O)C(=C)C>>C=CC(OC/C=C\[S+]([CH2-])O)C(=C)C  121 ± 4
COC/C=C(\N)NO>>COC/C=C(\[NH3+])[N-]O  146 ± 2
C/C(=C\N=S)CN>>CC(=C=NS)CN  -2 ± 9
CSN1CCC(=O)N1>>CSN1CCC(O)=N1  28 ± 2
CNC(=C=C(C)N)C(C)(C)C>>CN/C(=C\C(C)=N)C(C)(C)C  -53 ± 3
CC/N=C/CC#N>>CCN/C=C/C#N  -15 ± 2
CC/N=C/CC#N>>CCN/C=C\C#N  -17 ± 2
C/C(O)=C(\[SiH2]CO)C(C)C>>CC(=O)C([SiH2]CO)C(C)C  -53 ± 3
CBC(C)=N>>C=C(N)BC  -10 ± 1
NC1=NCC1F>>N=C1NCC1F  1 ± 2
C=CC(Cl)OC/C=C\[N+](=O)[O-]>>C=CC(Cl)OCC=C=[N+]([O-])O  170 ± 3
O=C1C=CSC1>>Oc1ccsc1  -1 ± 2
CC(=O)C(C)=C=C=C[SiH3]>>C=C(O)C(C)=C=C=C[SiH3]  42 ± 3
C=C(C)NC=S>>CC(C)=NC=S  21 ± 2
C=CC(OC/C=C\C=O)S(C)(=O)=O>>C=CC(OC/C=C\C=O)=S(C)(=O)O  212 ± 4
C=CC(N)P(C)OC>>C=[C-]C([NH3+])P(C)OC  285 ± 2
CNC(C)CCC(=O)OC>>CNC(C)C/C=C(/O)OC  121 ± 3
CN1SCC(=O)C1Cl>>CN1SC=C(O)C1Cl  48 ± 2
C1=NCC2=NCSC12>>C1=NC=C2NCSC12  31 ± 2